Easiest reactions found, calculated (electronic energies, gas phase; closed-shell steps only)

From C/C=C\C(=O)CBr

| product | barrier (eV) | reaction energy (eV) |
|---|---|---|
| C=C/C=C(\O)CBr | 1.42 ± 0.02 | +0.24 ± 0.02 |
| BrCC1=CCCO1 | 2.98 ± 0.02 | +0.07 ± 0.02 |

* * *

From CCCN(C=O)Cc1ccc(C)cc1

| product | barrier (eV) | reaction energy (eV) |
|---|---|---|
| C=C1C=CC(C)=CC1O/C=N/CCC | 3.09 ± 0.04 | +2.04 ± 0.04 |